Isomers by computed energy, kcal/mol (gas phase, no zero-point energy; best shapes found; from a machine-learned potential, ±0.6 kcal/mol)

isomer,energy
C/C(C=O)=C/CBr,0.0
C=CC(C)(Br)C=O,3.2
C=CC(=C)C(O)Br,9.7
C=C[C@@]1(C)O[C@H]1Br,21.6

isomer,energy
C=NC#CCC1OCO1,0.0
CN=C=C=CC1OCO1,4.2
C=N[C]/C=C\C1OCO1,10.5

isomer,energy
CC1CNC(C)(C)SC1=O,0.0
C=C(C)NCC(C)C(O)=S,17.6
CC(=C=O)CNC(C)(C)S,30.4
CC1=C([O-])SC(C)(C)[NH2+]C1,43.9

isomer,energy
C/C=C(/F)C=C(C)C,0.0
C=C(C)/C=C(/F)CC,1.4
CCC1(F)C=C(C)C1,6.5
CC1C(F)=CC1(C)C,9.2